Calculated relative energies of isomers, kJ/mol (electronic energies, gas phase; best shapes found; from a machine-learned potential, ±2 kJ/mol)

| isomer | energy |
|---|---|
| C=NCB(C)C#CC | 0 |
| CB1C2=C(C)CNC12 | 95 |
| C=NCC(C)=C=BC | 106 |